Computed reactions and their energies (gas phase, no zero-point energy; reactants and products apart; ±4 kJ/mol)

C=CC(=C)C.CCCN=C=S
1. CCCN1CC(C)=CCC1=S; ΔE = -127 kJ/mol
2. C=C(C)C(C)C(=S)/N=C\CC; ΔE = -36 kJ/mol
3. C=C[C@H](C)C[C@@H](C)CN=C=S; ΔE = -76 kJ/mol

---

C=CC(=C)C.S=C=NCc1ccc(Cl)cc1
1. CC1=CC[C@H]2C=C(Cl)C=C[C@@]2(CN=C=S)C1; ΔE = -47 kJ/mol

---

C=CC(=C)C.FC(F)(F)OCN=C=S
1. CC1=CCC(=S)N(COC(F)(F)F)C1; ΔE = -136 kJ/mol
2. C=CC(C)(C)C(=S)/N=C\OC(F)(F)F; ΔE = -44 kJ/mol
3. C=CC(C)(CC(=S)N=C)OC(F)(F)F; ΔE = -14 kJ/mol

---

CS.S=C=NCc1ccc(Cl)cc1
1. CSC(=S)NCc1ccc(Cl)cc1; ΔE = -83 kJ/mol
2. CSC1(CN=C=S)C=CC(Cl)=CC1; ΔE = +44 kJ/mol
3. CSC1CC(Cl)=CC=C1CN=C=S; ΔE = +33 kJ/mol
4. CS[C@H]1C=C(Cl)C=C[C@@H]1CN=C=S; ΔE = +39 kJ/mol
5. CSC1C=C(Cl)CC=C1CN=C=S; ΔE = +25 kJ/mol
6. CSC1(Cl)C=CC(CN=C=S)=CC1; ΔE = +38 kJ/mol
7. S=C=NCC1=CCC(Cl)=CC1CS; ΔE = +30 kJ/mol

---

COC(=O)CN=C=S.CS
1. COC(=O)CNC(=S)SC; ΔE = -95 kJ/mol
2. CO.CSC(=O)CN=C=S; ΔE = +24 kJ/mol
3. COC(O)(CS)CN=C=S; ΔE = -3 kJ/mol

---

CS.Nc1ccc(CN=C=S)cc1
1. CS/C(S)=N\Cc1ccc(N)cc1; ΔE = -14 kJ/mol
2. CSC1CC(N)=CC=C1CN=C=S; ΔE = +25 kJ/mol